Calculated reactions (electronic energies, gas phase; relative to separate molecules; closed-shell steps only; from a machine-learned potential)

C/C=C(/Cl)SC.CCOC(C)P
→ C/C=C\SC.CCOC(C)PCl: barrier 62 ± 1 kcal/mol
→ CC[C@](Cl)(SC)[C@H](C)O[C@H](C)P: barrier 75 ± 1 kcal/mol
→ CS[C@H](Cl)[C@H](C)CCO[C@@H](C)P: barrier 91 ± 1 kcal/mol  (addition)

NC([SiH3])CO.NC12CP13=C2C3
→ N=C1CP2CC12.NC([SiH3])CO: barrier 0 ± 1 kcal/mol

N#CC1CCC2=C(C1)N(S)C2
→ C=C1CCC(C#N)C/C1=N\S: barrier 21 ± 1 kcal/mol  (ring opening)
→ N#CC1CCC2=C(C1)N=C2.S: barrier 58 ± 2 kcal/mol  (loss of hydrogen sulfide)
→ C=C1N(S)CC12CCC=C=N2: barrier 72 ± 2 kcal/mol  ([3,3] sigmatropic shift)

C[C@H](CF)[C@H](CO)CN(C)O
→ C=C(C)C(CO)CN(C)O.F: barrier 55 ± 1 kcal/mol  (loss of hydrogen fluoride)
→ C=NC[C@@H](CO)[C@H](C)CF.O: barrier 61 ± 1 kcal/mol  (loss of water)
→ C=O.CC(CF)CCN(C)O: barrier 92 ± 1 kcal/mol  (loss of formaldehyde)

CSC(O)CC=O
→ C=CO.CSC=O: barrier 37 ± 1 kcal/mol
→ CS.O=CCC=O: barrier 51 ± 1 kcal/mol  (loss of methanethiol)
→ CS[C@H]1C[C@@H](O)O1: barrier 54 ± 1 kcal/mol
→ CS/C=C/C=O.O: barrier 57 ± 1 kcal/mol  (loss of water)
→ C=CO.CS[C]O: barrier 63 ± 1 kcal/mol
→ CS/C=C\C=O.O: barrier 63 ± 1 kcal/mol  (loss of water)
→ CSC(O)/C=C/O: barrier 69 ± 1 kcal/mol  ([1,3] hydrogen shift)
→ O[C@H]1CS[C@H](O)C1: barrier 81 ± 1 kcal/mol
→ CSC(=O)CC=O.[H][H]: barrier 88 ± 1 kcal/mol  (loss of hydrogen)

CCC(C)P(CN)NO
→ CCC(C)P(=N)(O)CN: barrier 43 ± 2 kcal/mol  ([1,2] shift of a group)
→ CCC(C)[PH]1(CN)NO1: barrier 49 ± 1 kcal/mol
→ CCC(C)O.N=PCN: barrier 88 ± 2 kcal/mol
→ CCC(C)/P=N/O.CN: barrier 88 ± 1 kcal/mol  (loss of methylamine)

NCC(=O)C(=S)Cl
→ O=C1CNC1(S)Cl: barrier 38 ± 1 kcal/mol
→ C=N.O=C=C(S)Cl: barrier 42 ± 1 kcal/mol
→ [NH2+]=C/C([O-])=C(\S)Cl: barrier 44 ± 2 kcal/mol  ([1,4] hydrogen shift)
→ O=C1CNSC1Cl: barrier 56 ± 1 kcal/mol
→ NC[C@]12O[C@@]1(Cl)S2: barrier 58 ± 1 kcal/mol

FC1=NNCO1.N#COP1CS1
→ N=C(OP1CS1)N1COC(F)=N1: barrier 36 ± 1 kcal/mol  (addition)
→ N=C(OP1CS1)C1(F)N=NCO1: barrier 36 ± 1 kcal/mol  (addition)
→ FC1(/N=C/OP2CS2)N=NCO1: barrier 39 ± 1 kcal/mol  (addition)

C=C1CC(F)(C=O)C1
→ C=C1C=C(C=O)C1.F: barrier 63 ± 1 kcal/mol  (loss of hydrogen fluoride)
→ C=C1C=C(F)C1.C=O: barrier 78 ± 2 kcal/mol  (loss of formaldehyde)
→ C=C1CC(=C=O)C1.F: barrier 82 ± 1 kcal/mol  (loss of hydrogen fluoride)
→ C1C23CC12C3.F.[C-]#[O+]: barrier 91 ± 1 kcal/mol
→ O[C@H]1CC2=C[C@]1(F)C2: barrier 97 ± 1 kcal/mol

O[C@]1(F)CO[C@H]1F
→ F.O=C1COC1F: barrier 49 ± 1 kcal/mol  (loss of hydrogen fluoride)
→ COC(F)C(=O)F: barrier 66 ± 2 kcal/mol
→ O=C(F)COCF: barrier 79 ± 1 kcal/mol
→ O=CC(O)(F)CF: barrier 82 ± 1 kcal/mol

O=CCC(O)[N+](=O)[O-]
→ O=CCC=O.O=NO: barrier 26 ± 1 kcal/mol
→ O=C/C=C/O.O=NO: barrier 41 ± 1 kcal/mol
→ O=C/C=C\O.O=NO: barrier 46 ± 1 kcal/mol
→ O=C1CC(O)N(O)O1: barrier 51 ± 1 kcal/mol
→ [O-][N+]1=C(O)CC(O)O1: barrier 53 ± 1 kcal/mol
→ O=CCC(O)ON=O: barrier 53 ± 1 kcal/mol  ([1,2] shift of a group)
→ O=CC/C(O)=[N+](/[O-])O: barrier 70 ± 1 kcal/mol  ([1,3] hydrogen shift)

C=C(C)C(C)N(C)OC
→ C=NOC.CC=C(C)C: barrier 55 ± 1 kcal/mol
→ C=C(C)/C(C)=N\C.CO: barrier 60 ± 1 kcal/mol  (loss of methanol)
→ C=C(C)/C(C)=N/C.CO: barrier 60 ± 1 kcal/mol  (loss of methanol)
→ C=C(C)C(OC)N(C)C: barrier 88 ± 1 kcal/mol